Isomers, calculated energies in kcal/mol (gas phase, no zero-point energy; best shapes found; ±0.6 kcal/mol)

isomer,energy
O=C(F)[SiH2]OCCCl,0.0
C[C@H]1O[SiH2][C@](F)(Cl)O1,6.7
FC1(Cl)OCCO[SiH2]1,13.1
F[SiH2]OCCO[C]Cl,15.9
C=CO[SiH2]C(O)(F)Cl,18.8
C=COC(F)(Cl)[SiH2]O,20.3
F[C]OCCO[SiH2]Cl,21.8

---

isomer,energy
C/C=C(\Cl)C(P)/N=C/C,0.0
C/C=C(\Cl)C1PN1CC,1.2
C=CNC(P)/C(Cl)=C/C,5.0